Computed activation energies (electronic energies, gas phase; ±4 kJ/mol)

Reactions of O=[N+]([O-])C/C(O)=[O+]\COC(F)(F)F
→ O=C1C[O+](C(F)(F)F)CO1.O=NO: barrier 150 kJ/mol